Calculated reaction energies (gas phase, no zero-point energy; relative to separate molecules; closed-shell steps only)

# CSC#CC1(C)CN1C
* C=NCC(C)=C=CSC, ΔE = -0.60 ± 0.03 eV
* C=C(C#CSC)CNC, ΔE = -0.39 ± 0.03 eV
* C[S+]1[C-]2C1CN1CC21C, ΔE = 0.90 ± 0.03 eV

---

# C1=CC(c2ccco2)CC1.C=COC
* COCCC1C=C(c2ccco2)CC1, ΔE = -1.06 ± 0.02 eV
* CO[C@H](C)[C@H]1C=CC[C@H]1c1ccco1, ΔE = -0.96 ± 0.02 eV

---

# CO.OCC1C=CCC1
* CO[C@H]1CCC[C@H]1CO, ΔE = -0.70 ± 0.02 eV
* CO[C@H]1CCC[C@@H]1CO, ΔE = -0.63 ± 0.02 eV

---

# C1=CC(c2ccccc2)CC1.NO
* NO[C@H]1CCC[C@H]1c1ccccc1, ΔE = -0.69 ± 0.04 eV
* NO[C@]1([C@H]2C=CCC2)C=CC=CC1, ΔE = 0.79 ± 0.04 eV

---

# ClC1C=CCC1.NO
* NO[C@H]1CC[C@H](Cl)C1, ΔE = -0.73 ± 0.02 eV
* NO[C@H]1CC[C@@H](Cl)C1, ΔE = -0.70 ± 0.02 eV
* ON[C@H]1CC[C@@H](Cl)C1, ΔE = -0.87 ± 0.02 eV
* NO[C@H]1CCC[C@H]1Cl, ΔE = -0.61 ± 0.02 eV
* ON[C@H]1CCC[C@H]1Cl, ΔE = -0.85 ± 0.02 eV
* ON[C@H]1CCC[C@@H]1Cl, ΔE = -0.88 ± 0.02 eV

---

# C[C@]12C[C@H]1[C@H](O)[C@@H]2S
* C=C1CC[C@H](O)[C@@H]1S, ΔE = -1.17 ± 0.02 eV
* C/C(=C\S)CCC=O, ΔE = -0.89 ± 0.02 eV
* C[C@]1(CS)C[C@H]1C=O, ΔE = -0.68 ± 0.02 eV
* CC1=CC[C@H](O)[C@@H]1S, ΔE = -1.34 ± 0.02 eV